Isomers, calculated energies in kcal/mol (gas phase, electronic energies; best shapes found; ±0.6 kcal/mol)

isomer,energy
C=CCC/C(O)=C/C(=O)OC,0
C=CCC(C(=C)O)C(=O)OC,12
C=C[C@@H]1C[C@@]1(O)/C=C(\O)OC,47

isomer,energy
C[C@@H]1[C@H](O)N=C(Cl)N1O,0
CC(C=O)N(O)C(=N)Cl,6
C[C@@H](N=O)[C@H](O)/N=C/Cl,25
C/C=[N+](/O)[C-](Cl)/N=C\O,42

isomer,energy
C=C1SC(C)(C)/C1=C/NO,0
C=C=C(/C=N/O)C(C)(C)S,6
C#C/C(=C\NO)C(C)(C)S,18
C=C=C(C1NO1)C(C)(C)S,26

isomer,energy
CO[C@]1(Cl)[C@@H]2CCC[C@@H]21,0
C#C[C@@H](CC)[C@@H](Cl)OC,20
C#CC(Cl)(CCC)OC,22
C=C1[C@@H](CC)[C@@]1(Cl)OC,28